Computed reactions and their energies (gas phase, electronic energies; products apart; closed-shell steps only)

From CCC1C=C(C)OC1

| product | reaction energy (kJ/mol) |
|---|---|
| CC/C(C)=C/C(C)=O | -19 ± 1 |
| C=C.CC1C=CCO1 | +135 ± 1 |
| CCC/C=C\C(C)=O | -5 ± 1 |
| CCC1=C[C-](C)[OH+]C1 | +327 ± 1 |
| C/C=C/C(C=O)CC | +22 ± 1 |
| CC#CC(CC)CO | +102 ± 1 |

From CC(=N)C(C=C(C)C)N=N

| product | reaction energy (kJ/mol) |
|---|---|
| CC(C)=C/C=C(\C)N.N#N | -235 ± 3 |
| CC(=N)/C=C/C(C)C.N#N | -237 ± 3 |
| CC(C)=C[C@H]1N[C@@H]1C.N#N | -154 ± 3 |

From CCCONC(C)=O

| product | reaction energy (kJ/mol) |
|---|---|
| CCCO/N=C(\C)O | +17 ± 2 |
| CC(=N)O.CCC=O | -94 ± 2 |
| C=C(O)NOCCC | +93 ± 2 |
| C.CCCON=C=O | +106 ± 2 |